Computed activation energies (gas phase, electronic energies; relative to separate molecules; closed-shell steps only; from a machine-learned potential)

FC1CN[N:3]=[CH:2]1.NPSC1C[NH:1]1>>NPS[C@H]1C[N:1]1[C@H:2]1[C@@H](F)CN[NH:3]1
broken N1–H4; formed N1–C2, H4–N3
barrier 52.5 ± 0.8 kcal/mol

FC1CN[N:3]=[CH:2]1.N[PH:1]SC1CN1>>N[P:1](S[C@H]1CN1)[C@@H:2]1[C@@H](F)CN[NH:3]1
broken P1–H4; formed P1–C2, H4–N3
barrier 73.6 ± 0.9 kcal/mol

CO[CH:1]([NH2:2])[PH:3][Br:4]>>CO[CH:1]([PH:3][NH2:2])[Br:4]
broken C1–N2, P3–Br4; formed C1–Br4, N2–P3
barrier 41.6 ± 0.4 kcal/mol

CO[CH:1]([NH2:2])[PH:3]Br>>Br[PH2:3].CO[CH:1]=[NH:2]
broken C1–P3, N2–H4; formed P3–H4
barrier 47.1 ± 0.5 kcal/mol

C[O:1][CH:2](N)[PH:3]Br>>C[OH:1].N/[CH:2]=[P:3]/Br
broken O1–C2, P3–H4; formed O1–H4
barrier 47.3 ± 0.4 kcal/mol

C[O:1][CH:2](N)[PH:3]Br>>C[OH:1].N/[CH:2]=[P:3]\Br
broken O1–C2, P3–H4; formed O1–H4
barrier 47.7 ± 0.4 kcal/mol

NC(O[CH3:1])[PH:2][Br:3]>>NC1O[CH2:1][PH:2]1.[BrH:3]
broken C1–H4, P2–Br3; formed C1–P2, Br3–H4
barrier 70.5 ± 0.4 kcal/mol

C=CC1=C[CH2:1]C([NH2:2])C1=[O:3]>>C=CC1=C([OH:3])C([NH2:2])[CH:1]=C1
broken C1–H4, N2–H5; formed N2–H4, O3–H5
barrier 56.5 ± 0.7 kcal/mol

NC1C[CH:2]=C(C=[CH2:1])C1=O>>N[C@H]1C[C@H:2]2C(=C[CH2:1]2)C1=O
formed C1–C2
barrier 57.2 ± 0.6 kcal/mol

C=C[C:1]1=[CH:2]CC([NH2:3])C1=O>>C=C[C@:1]12C(=O)[C@H](C[CH2:2]1)[NH:3]2
broken N3–H4; formed C1–N3, C2–H4
barrier 75.0 ± 2.1 kcal/mol